Calculated barriers (gas phase, electronic energies; relative to separate molecules; closed-shell steps only)

Reactions of CCCC(=O)NOC
→ C=O.CCCC(=N)O: Ea = 50.5 ± 0.6 kcal/mol  (loss of formaldehyde)
→ CC/C=C(/O)NOC: Ea = 68.5 ± 0.6 kcal/mol  ([1,3] hydrogen shift)
→ CCC.CON=C=O: Ea = 81.3 ± 0.6 kcal/mol

* * *

Reactions of CC1CP(C)O1.COC(C)(O)O
→ CC(C)OP(C)COC(C)(O)O: Ea = 78.5 ± 0.8 kcal/mol

* * *

Reactions of C/C=C1/C=COCN1
→ C=NC(/C=C\O)=C\C: Ea = 45.8 ± 0.6 kcal/mol
→ C=N.CC=C=CC=O: Ea = 52.5 ± 0.6 kcal/mol  (retro-[4+2] cycloaddition)
→ C=N/C(=C\C)CC=O: Ea = 61.9 ± 0.6 kcal/mol
→ CCC1=NCOC=C1: Ea = 77.0 ± 0.6 kcal/mol
→ CC1COC=CC1=N: Ea = 82.7 ± 2.1 kcal/mol  ([1,3] shift of a group)

* * *

Reactions of C[C@@H]1[C@@H]2C=C[C@@](O)(F)[C@H]12
→ C=C[C@@H]1C=CC[C@@]1(O)F: Ea = 43.6 ± 0.6 kcal/mol

* * *

Reactions of COC(C)(Br)OCBr
→ Br.C=C(OC)OCBr: Ea = 24.5 ± 0.6 kcal/mol  (loss of hydrogen bromide)
→ CC(=O)Br.COCBr: Ea = 68.1 ± 0.6 kcal/mol
→ C=C(Br)OCBr.CO: Ea = 83.3 ± 0.6 kcal/mol  (loss of methanol)

* * *

Reactions of COC(=C=O)C1(N)CS1
→ COC1=C(N)SCC1=O: Ea = 36.5 ± 0.6 kcal/mol  ([1,3] shift of a group)
→ COSCC(N)=C=C=O: Ea = 66.2 ± 2.1 kcal/mol

* * *

Reactions of CSSC(C)O.OC1=[C-][O+]=C=C1P
→ CSS[C@@H](O)C[C@@]12O[C@@H]1C(P)=C2O: Ea = 37.0 ± 2.2 kcal/mol
→ C[C@@H](O)SSC[C@]12O[C@H]1C(P)=C2O: Ea = 37.9 ± 2.2 kcal/mol

* * *

Reactions of C=C=C=C(C)/N=N/C
→ C=C=CC(=C)/N=N/C: Ea = 73.1 ± 0.6 kcal/mol  ([1,3] hydrogen shift)